Calculated reactions (gas phase, electronic energies; closed-shell steps only; from a machine-learned potential, ±0.6 kcal/mol)

reaction, barrier (kcal/mol)
C=C(N)/C(=C/C(C)OC)CN -> COC(C)/C=C(\CN)C(C)=N | 62.5
C#C/C(C=C)=C(/N)S -> C=C=C(C=C)C(N)=S | 27.0
C#C/C(C=C)=C(/N)S -> C#C/C(C=C)=C(/[NH3+])[S-] | 34.0
C#C/C(C=C)=C(/N)S -> [CH-]=C=C(C=C)C(=N)[SH2+] | 63.2
C[C@@]1(N=O)CCON[C@]12CN2 -> [CH2-]/[NH+]=C1\NOCCC1(C)N=O | 49.9